Computed reactions, easiest found (gas phase, no zero-point energy; products apart; closed-shell steps only; from a machine-learned potential, ±0.8 kcal/mol)

CC[C@@H]1C(=O)NC(=O)[C@H]1c1ccc(C#N)cc1

| product | reaction energy (kcal/mol) | barrier (kcal/mol) | kind |
|---|---|---|---|
| CCCC(C(=O)N=C=O)c1ccc(C#N)cc1 | +18.9 | 108.7 |  |

---

NC[C@@H]1C(=O)NC(=O)[C@@H]1Cc1ccccc1

| product | reaction energy (kcal/mol) | barrier (kcal/mol) | kind |
|---|---|---|---|
| C=N.O=C1NC(O)=CC1Cc1ccccc1 | +47.6 | 51.6 |  |
| NC[C@@H]1C(=O)N=C(O)[C@@H]1Cc1ccccc1 | +16.1 | 53.5 | [1,3] hydrogen shift |
| NCC1C(=O)NC(O)=C1Cc1ccccc1 | +19.1 | 80.2 | [1,3] hydrogen shift |

---

CO/C(=C(/N)Br)C(C)F

| product | reaction energy (kcal/mol) | barrier (kcal/mol) | kind |
|---|---|---|---|
| C/C=C(\OC)C(=N)Br.F | +4.3 | 25.3 | loss of hydrogen fluoride |
| Br.COC(=C=N)C(C)F | +26.9 | 42.1 | loss of hydrogen bromide |
| CO[C@@H](C(=N)Br)[C@H](C)F | -6.3 | 61.9 | [1,3] hydrogen shift |
| C.CO/C(=C\F)C(=N)Br | +18.6 | 71.6 | loss of methane |
| CO[C@@](Br)(C=N)[C@@H](C)F | -4.6 | 77.1 |  |
| C.CO/C(=C/F)C(=N)Br | +21.5 | 89.4 | loss of methane |

---

C=C[C@@H]1C(=O)NC(=O)[C@H]1CCO

| product | reaction energy (kcal/mol) | barrier (kcal/mol) | kind |
|---|---|---|---|
| C=C[C@@H]1C(O)=NC(=O)[C@H]1CCO | +17.1 | 54.9 | [1,3] hydrogen shift |
| C=CC(C(N)=O)C(=C=O)CCO | +34.6 | 91.3 |  |
| O=C1N=C2OCC[C@H]1[C@@H]2CCO | +57.8 | 102.8 |  |